Isomers, calculated energies in kcal/mol (gas phase, no zero-point energy; best shapes found; machine-learned potential, ±0.6 kcal/mol)

isomer,energy
C=C(C)[C@H]1CCO[C@@H]1OC,0.0
CC1(C)CO[C@H]2OCC[C@@H]21,0.1
C=C(C)C(C=O)CCOC,6.4
C=C[C@H](C(=C)C)[C@H](O)OC,8.5

isomer,energy
O=CCC(=O)N/C=C/O,0.0
O=CCC(=O)/N=C/CO,7.1
C=COC(CO)N=C=O,9.0
O=C(/C=C/O)/N=C/CO,10.0
O=C/C=C(O)\N=C\CO,15.9